Loss of formaldehyde: 9 computed examples (electronic energies, gas phase; products apart; closed-shell steps only; from a machine-learned potential, ±0.6 kcal/mol)

barrier, reaction energy in kcal/mol
CBC1(CC)CO1 → C/B=C/CC.C=O: 53.9, 25.1
C=C(C#CC)N(C)CO → C=O.CC#C/C(C)=N/C: 46.7, 17.9
CN=C=C=C(C)OC → C=O.CC#C/C=N\C: 51.1, 12.4
C=C=CO[C@@H](F)[C@H](C)CO → C=C=COC(F)CC.C=O: 96.8, 19.7
O[C@@H](Cl)[C@H]1CO1 → C=C(O)Cl.C=O: 75.5, 7.8
C=C(C#CCCO)C(C)=N → C=C(C#CC)C(C)=N.C=O: 97.4, 20.4
OCN1CN2C[BH-]3[S+]1C32F → C=O.FC12[BH-]3CN1CN[S+]32: 45.8, 15.1
O=C(F)CCO → C=O.CC(=O)F: 96.2, 19.3
CBC1(CC)CO1 → C=O.CB=CCC: 66.7, 25.0